Calculated reaction energies (electronic energies, gas phase; reactants and products apart; closed-shell steps only; from a machine-learned potential, ±2 kJ/mol)

reaction, reaction energy (kJ/mol)
C1CN2CNC1C2 -> NCN1CC=CC1 | 25
C1CN2CNC1C2 -> CN1CCC=NC1 | 4
C1CN2CNC1C2 -> C=NC1CCNC1 | 16
C#CN(S)C(C)C=C -> C/C=C/CC=C=NS | -89
C#CN(S)C(C)C=C -> C[C@@H]1[C@@H]2C[C@@H]2[C]N1S | -8
C#CN(S)C(C)C=C -> C=C=[N+]([S-])C(C)C=C | -6
C#CN(S)C(C)C=C -> C=C=NS.C=CC=C | 5
C#CN(S)C(C)C=C -> C=C=CC.C=C=NS | 58
CC(C)C(=N)SS -> CC(C)C(=N)[SH]=S | 96
CC(C)C(=N)SS -> CC(C)C1(N)SS1 | 20
CC(C)C(=N)SS -> CC(C)=C=N.SS | 159
CC(C)C(=N)SS -> CC(C)=C(N)SS | 30
CC(C)C(=N)SS -> C[C@@H]1C[C@@]1(N)SS | 65
C1CS[SiH2]1.CON=C=N -> CON(C=N)[SiH]1CCS1 | -213
C1CS[SiH2]1.CON=C=N -> CON1[SiH2]CCSC1=N | -165
C1CS[SiH2]1.CON=C=N -> CO/N=C1\N[SiH2]CCS1 | -210
CSCCN(C)C(C)C -> C=CC.CNCCSC | 82
CC1OCC[S+]1[BH2-]C1NCNN1 -> CC1OCC[S+]1[BH2-]/C=N/CNN | 31
C/C=C/C(=N)C(C)N=O -> C/C=C/C(N)=C(\C)N=O | -45
C/C=C/C(=N)C(C)N=O -> C/C=C/C(=N)/C(C)=N/O | -76
C=C=C(C)C(N)C(=N)N -> CC#CC.N=CC(=N)N | 66
C=C=C(C)C(N)C(=N)N -> C=C/C(C)=C/N.N=C=N | 22
C=C=C(C)C(N)C(=N)N -> C=C=C(C)C(N)=C(N)N | 26
C=C=C(C)C(N)C(=N)N -> C=C=C(C)C(N)C#N.N | 54